Lowest calculated barriers found (gas phase, electronic energies; reactants and products apart; closed-shell steps only; from a machine-learned potential)

{"reactant": "C[C@H]1NP[C@H](C)O1", "reactions_kj_mol": [{"product": "C/C=N/PC(C)O", "barrier": 267, "reaction_energy": 47, "error": 2}, {"product": "C/C=P\\NC(C)O", "barrier": 270, "reaction_energy": 33, "error": 2}]}


{"reactant": "C=C1CC=NOC1Cl", "reactions_kj_mol": [{"product": "C=C(CC=N)C(=O)Cl", "barrier": 229, "reaction_energy": -150, "error": 9}, {"product": "C=C(C=O)C/C=N\\Cl", "barrier": 242, "reaction_energy": -31, "error": 9}, {"product": "O=NC1CC(=CCl)C1", "barrier": 270, "reaction_energy": 122, "error": 3, "type": "[3,3] sigmatropic shift"}, {"product": "C=C(C=O)CC(=N)Cl", "barrier": 297, "reaction_energy": -142, "error": 2}, {"product": "C=C=CCl.C=CN=O", "barrier": 332, "reaction_energy": 267, "error": 2, "type": "retro-[4+2] cycloaddition"}, {"product": "C=C(/C=C\\N=O)CCl", "barrier": 415, "reaction_energy": 90, "error": 9}]}


{"reactant": "CC#C/C=C/N.CNOC#CF", "reactions_kj_mol": [{"product": "C=C=C(/C=C/N)/C(=C/F)ONC", "barrier": 135, "reaction_energy": -262, "error": 4, "type": "addition"}, {"product": "CNO/C=C(\\F)C(C)=C=C=CN", "barrier": 137, "reaction_energy": -256, "error": 4, "type": "addition"}]}


{"reactant": "C=CC#CCF.CCC(C)C#N", "reactions_kj_mol": [{"product": "CCC(C)C1=NC(CF)=C=CC1", "barrier": 154, "reaction_energy": 24, "error": 4, "type": "[4+2] cycloaddition"}, {"product": "CCC(C)=C=NCCC#CCF", "barrier": 190, "reaction_energy": 31, "error": 4, "type": "addition"}, {"product": "C[C@H]([C@@H](C)C#CCF)[C@H](C)C#N", "barrier": 388, "reaction_energy": -97, "error": 4, "type": "addition"}]}


{"reactant": "CPC=C=O", "reactions_kj_mol": [{"product": "C/P=C\\C=O", "barrier": 226, "reaction_energy": 20, "error": 2, "type": "[1,3] hydrogen shift"}, {"product": "C=[PH]=CC=O", "barrier": 245, "reaction_energy": 134, "error": 2, "type": "[1,4] hydrogen shift"}, {"product": "C#CO.C=P", "barrier": 281, "reaction_energy": 279, "error": 2}, {"product": "CP1=CC=1O", "barrier": 330, "reaction_energy": 110, "error": 2}, {"product": "OC1=CPC1", "barrier": 352, "reaction_energy": 36, "error": 2}]}


{"reactant": "C/C(CBr)=C(/N)O", "reactions_kj_mol": [{"product": "Br.C=C(C)C(N)=O", "barrier": 80, "reaction_energy": -4, "error": 2, "type": "loss of hydrogen bromide"}, {"product": "CC(CBr)C(N)=O", "barrier": 172, "reaction_energy": -86, "error": 2, "type": "[1,3] hydrogen shift"}]}